Computed reactant, transition state and product (electronic energies, gas phase; ±0.6 kcal/mol)

N#CC(=O)OC1BO1 → N#CC(=O)OBC=O

Reactant (Å):
N -1.32 1.88 0.54
C -0.30 1.36 0.68
C 1.05 0.78 0.87
O 1.91 1.41 1.41
O 1.24 -0.45 0.40
C 0.21 -1.17 -0.24
B -1.03 -0.63 -0.94
O 0.07 -0.85 -1.67
H 0.42 -2.22 -0.07
H -2.14 -0.31 -1.10

Transition state (Å), 27.4 kcal/mol above it:
N -1.28 1.95 1.13
C -0.28 1.41 0.88
C 0.98 0.72 0.68
O 2.05 1.21 0.64
O 0.88 -0.71 0.78
C -0.00 -1.28 0.03
B -0.75 -0.53 -1.18
O 0.23 0.19 -1.63
H 0.12 -2.37 0.11
H -1.84 -0.81 -1.58

Product (Å), at -18.8 kcal/mol:
N -0.79 2.52 1.67
C -0.18 1.91 0.91
C 0.61 1.15 -0.06
O 1.80 1.16 -0.10
O 0.28 -1.11 1.23
C 0.01 -1.67 0.17
B -0.44 -0.78 -1.07
O -0.18 0.55 -1.00
H 0.06 -2.77 0.12
H -1.05 -1.17 -2.01

Changing bonds at start, saddle and product (Å; atoms numbered as listed): C3–O5 1.34, 1.44, 2.62; C6–O8 1.47, 2.23, 2.52; C3–O8 3.18, 2.48, 1.37